Lowest calculated barriers found (gas phase, no zero-point energy; products apart; closed-shell steps only; machine-learned potential)

reactant: CCC1(CN)CC1(C)C
product: CC/C(=C/C(C)C)CN
reaction energy: -0.26 ± 0.03 eV
barrier: 2.99 ± 0.09 eV

reactant: CCC1(CN)CC1(C)C
product: CC/C(=C/N)CC(C)C
reaction energy: -0.49 ± 0.03 eV
barrier: 3.18 ± 0.09 eV

reactant: CCNC#CC(O)Cl
product: CCNC#CC=O.Cl
reaction energy: +0.25 ± 0.02 eV
barrier: 0.91 ± 0.02 eV

reactant: CCNC#CC(O)Cl
product: CCNC(Cl)=C=CO
reaction energy: -0.23 ± 0.02 eV
barrier: 1.13 ± 0.02 eV

reactant: CCNC#CC(O)Cl
product: CCN=C=C=CO.Cl
reaction energy: +0.47 ± 0.03 eV
barrier: 1.15 ± 0.02 eV

reactant: CCNC#CC(O)Cl
product: C=C.N=C=CC(O)Cl
reaction energy: +0.32 ± 0.02 eV
barrier: 2.09 ± 0.02 eV

reactant: CCNC#CC(O)Cl
product: CCN[C]C(Cl)C=O
reaction energy: 0.00 ± 0.02 eV
barrier: 2.47 ± 0.02 eV

reactant: C=C(NC)C(=O)C#CSCC
product: C=C.C=C(NC)C(=O)C=C=S
reaction energy: +0.53 ± 0.03 eV
barrier: 2.00 ± 0.03 eV

reactant: C=C(NC)C(=O)C#CSCC
product: C=C(NC)C(O)=C=C1SC1C
reaction energy: +0.65 ± 0.03 eV
barrier: 3.28 ± 0.03 eV